Easiest reactions found, calculated (gas phase, no zero-point energy; reactants and products apart; closed-shell steps only; ±0.8 kcal/mol)

reaction, reaction energy, barrier (kcal/mol)
CN[C@H](C)[C@@H](N)C=N >> C=CNC.N/C=C\N  21  57
CN[C@H](C)[C@@H](N)C=N >> CN[C@H](C)[C@H]1N[C@@H]1N  14  76
CN[C@H](C)[C@@H](N)C=N >> CNC(C)/C(N)=C\N  2  89
CN[C@H](C)[C@@H](N)C=N >> CCNC.N=CC=N  23  99
CN[C@H](C)[C@@H](N)C=N >> C/C=N\C.N=CCN  22  100
C1N[C@H]2S[C@@H]12.FC1=CCOC1 >> F[C@@]1(N2C[C@@H]3S[C@@H]32)CCOC1  -29  47
C1N[C@H]2S[C@@H]12.FC1=CCOC1 >> F[C@]12COC[C@H]1[C@H]1S[C@H]1CN2  -62  65
C1N[C@H]2S[C@@H]12.FC1=CCOC1 >> F[C@]12COC[C@H]1N[C@H]1S[C@H]1C2  -56  74
BN1N=C=CC(C)=N1 >> B/N=N/C(C)=C\C#N  -38  7
BN1N=C=CC(C)=N1 >> B/N=N/C#C.CC#N  25  44
O=C1NC(=O)[C@H](C(F)F)[C@@H]1CO >> C=O.O=C1NC(O)=CC1C(F)F  42  46
O=C1NC(=O)[C@H](C(F)F)[C@@H]1CO >> O=C1N=C(O)[C@H](C(F)F)[C@@H]1CO  16  56
O=C1NC(=O)[C@H](C(F)F)[C@@H]1CO >> C=C1C(=O)NC(=O)C1C(F)F.O  9  58
O=C1NC(=O)[C@H](C(F)F)[C@@H]1CO >> O=C1N=C(O)[C@@H](CO)[C@H]1C(F)F  15  60
O=C1NC(=O)[C@H](C(F)F)[C@@H]1CO >> O=C1NC(O)=C(C(F)F)C1CO  18  80
O=C1NC(=O)[C@H](C(F)F)[C@@H]1CO >> NC(=O)C(CO)C(=C=O)C(F)F  27  85
O=C1NC(=O)[C@H](C(F)F)[C@@H]1CO >> NC(=O)C(C(=C=O)CO)C(F)F  31  90
C=C(Cl)C(=C)OCC >> CCOC1=C(Cl)CC1  6  45
C=C(Cl)C(=C)OCC >> C=C.C=C(Cl)C(C)=O  9  48
C=C(Cl)C(=C)OCC >> C#CC(=C)OCC.Cl  33  80
C=C(Cl)C(=C)OCC >> C#CC(=C)Cl.CCO  37  82
C=C(Cl)C(=C)OCC >> C=C(/C=C\Cl)OCC  2  100
CC(C)C1C(=O)NC(=O)C1S(C)=O >> CC(C)C1C(=O)N=C([O-])C1[S+](C)O  40  43
CC(C)C1C(=O)NC(=O)C1S(C)=O >> CC(C)=CC(=O)N/C([O-])=C/[S+](C)O  40  81
CC(C)C1C(=O)NC(=O)C1S(C)=O >> CC(C)C(C(N)=O)C(=C=O)S(C)=O  33  89
CC(C)C1C(=O)NC(=O)C1S(C)=O >> C=S=O.CC(C)C(C=C=O)C(=N)O  61  96